Computed reactant, transition state and product (gas phase, electronic energies; from a machine-learned potential, ±0.9 kcal/mol)

N#C[C@H]1C(=O)NC(=O)[C@H]1CN → N#C[C@H]1C(=O)NC[C@@H]1C(N)=O

Reactant (Å):
O 1.3 0.9 -2.2
C 0.7 0.9 -1.2
N 1.0 1.8 -0.1
C 0.1 1.6 1.0
O 0.3 2.0 2.1
C -1.0 0.7 0.5
C -0.5 0.1 -0.8
C -1.4 -0.3 1.5
N -1.7 -1.2 2.3
C -0.0 -1.4 -0.8
N 1.0 -1.5 0.3
H 1.8 2.3 -0.1
H -1.9 1.3 0.4
H -1.3 0.2 -1.6
H -0.9 -2.0 -0.6
H 0.3 -1.6 -1.7
H 0.7 -2.0 1.1
H 1.8 -2.1 -0.1

Transition state (Å), 50 kcal/mol above it:
O 0.3 1.4 -2.6
C 0.4 1.0 -1.5
N 1.3 1.3 -0.6
C 0.3 0.4 1.3
O 0.6 0.8 2.4
C -1.0 0.5 0.4
C -0.6 -0.1 -0.9
C -2.1 -0.2 1.1
N -2.9 -0.9 1.6
C 0.2 -1.3 -0.4
N 1.0 -0.8 0.7
H 1.9 2.0 -0.8
H -1.3 1.6 0.4
H -1.4 -0.3 -1.6
H -0.5 -2.1 -0.1
H 0.8 -1.7 -1.2
H 1.2 -1.5 1.4
H 1.8 -0.3 0.3

Product (Å), at -1 kcal/mol:
O -0.1 1.4 -2.5
C 0.4 0.8 -1.5
N 1.6 1.1 -1.1
C 0.1 0.1 1.6
O 0.2 0.6 2.7
C -1.0 0.5 0.6
C -0.5 -0.2 -0.8
C -2.3 -0.1 1.0
N -3.3 -0.6 1.2
C 0.3 -1.4 -0.2
N 0.8 -0.9 1.0
H 2.2 1.8 -1.6
H -1.1 1.6 0.5
H -1.3 -0.4 -1.4
H -0.4 -2.2 -0.1
H 1.1 -1.7 -0.9
H 1.4 -1.5 1.6
H 2.0 0.7 -0.2

Changing bonds at start, saddle and product (Å; atoms numbered as listed): N3-C4 1.38, 2.31, 3.24; N11-H18 1.01, 1.04, 2.33; N3-H18 3.90, 1.89, 1.00; C4-N11 3.28, 1.56, 1.37


O=C(O)C[C@H]1C(=O)NC(=O)[C@@H]1c1ccco1 → O=C(O)C[C@H]1C(=O)N=C(O)[C@@H]1c1ccco1 ([1,3] hydrogen shift)

Reactant (Å):
O -0.7 0.9 3.1
C -0.5 0.1 2.2
N -0.6 -1.2 2.3
C -0.6 -1.9 1.1
O -0.6 -3.1 0.9
C -0.6 -0.8 -0.0
C -0.3 0.5 0.7
C 0.4 -1.1 -1.1
C 0.2 -1.4 -2.5
C 1.5 -1.6 -3.0
C 2.4 -1.5 -1.9
O 1.7 -1.2 -0.8
C -1.1 1.7 0.2
C -0.7 3.0 0.9
O -1.5 3.8 1.2
O 0.6 3.1 1.1
H -0.7 -1.7 3.2
H -1.6 -0.8 -0.4
H 0.8 0.7 0.7
H -0.7 -1.4 -3.0
H 1.8 -1.9 -4.0
H 3.4 -1.6 -1.8
H -0.9 1.8 -0.8
H -2.1 1.5 0.4
H 0.7 4.0 1.5

Transition state (Å), 55 kcal/mol above it:
O -0.6 1.0 3.1
C -0.5 0.2 2.2
N -0.6 -1.2 2.3
C -0.6 -1.8 1.1
O -0.6 -3.0 1.3
C -0.6 -0.8 -0.0
C -0.3 0.5 0.7
C 0.4 -1.1 -1.1
C 0.2 -1.4 -2.4
C 1.5 -1.6 -3.0
C 2.4 -1.5 -1.9
O 1.7 -1.2 -0.8
C -1.1 1.7 0.2
C -0.7 3.0 0.9
O -1.5 3.9 1.2
O 0.6 3.2 1.0
H -0.6 -2.5 2.5
H -1.6 -0.8 -0.4
H 0.8 0.7 0.7
H -0.7 -1.4 -3.0
H 1.8 -1.9 -4.0
H 3.4 -1.6 -1.8
H -0.9 1.9 -0.8
H -2.1 1.6 0.4
H 0.7 4.0 1.5

Product (Å), at +16 kcal/mol:
O -0.7 1.2 3.1
C -0.5 0.3 2.2
N -0.5 -1.1 2.4
C -0.5 -1.6 1.3
O -0.6 -2.9 1.1
C -0.6 -0.7 0.1
C -0.3 0.6 0.7
C 0.4 -1.1 -1.0
C 0.2 -1.4 -2.3
C 1.5 -1.8 -2.8
C 2.4 -1.6 -1.8
O 1.7 -1.3 -0.7
C -1.1 1.8 0.2
C -0.7 3.1 0.8
O -1.6 4.0 1.1
O 0.6 3.3 1.0
H -0.6 -3.3 2.0
H -1.6 -0.8 -0.3
H 0.8 0.8 0.6
H -0.7 -1.4 -2.9
H 1.8 -2.0 -3.8
H 3.4 -1.8 -1.7
H -0.9 1.9 -0.9
H -2.1 1.6 0.3
H 0.7 4.1 1.4

Changing bonds at start, saddle and product (Å; atoms numbered as listed): N3-H17 1.01, 1.34, 2.33; O5-H17 2.63, 1.35, 0.97